Lowest calculated barriers found (electronic energies, gas phase; ±2 kJ/mol)

Reactant: C=NC1=CCNN1
Product: C1N=C2NNCC12
Reaction energy: +53 kJ/mol
Barrier: 165 kJ/mol

Reactant: C=NC1=CCNN1
Product: C=N[C-]1CCN=[NH+]1
Reaction energy: +19 kJ/mol
Barrier: 217 kJ/mol

Reactant: C=NC1=CCNN1
Product: C/N=c1\cc[nH][nH]1
Reaction energy: -64 kJ/mol
Barrier: 375 kJ/mol